Easiest reactions found, calculated (electronic energies, gas phase; products apart; from a machine-learned potential)

reactant: C=COC(C=C)O/C=N/O
product: C=CO/C=C/CN(O)C=O
barrier: 32.5 ± 0.7 kcal/mol
reaction energy: -9.9 ± 0.7 kcal/mol

reactant: C=COC(C=C)O/C=N/O
product: O=CCC/C=C/O/C=N/O
barrier: 32.6 ± 0.7 kcal/mol
reaction energy: -13.6 ± 0.7 kcal/mol

reactant: C=COC(C=C)O/C=N/O
product: O=CCC/C=C\O/C=N/O
barrier: 38.6 ± 0.7 kcal/mol
reaction energy: -12.9 ± 0.7 kcal/mol

reactant: C=COC(C=C)O/C=N/O
product: C=CO/C=C\C.O=C=NO
barrier: 49.8 ± 0.7 kcal/mol
reaction energy: 10.9 ± 0.7 kcal/mol

reactant: C=COC(C=C)O/C=N/O
product: C/C=C\O/C=N/O.C=C=O
barrier: 52.6 ± 0.7 kcal/mol
reaction energy: 6.8 ± 0.7 kcal/mol

reactant: C=COC(C=C)O/C=N/O
product: C=COC(C=C)OC#N.O
barrier: 65.3 ± 0.7 kcal/mol
reaction energy: -19.2 ± 0.7 kcal/mol

reactant: C/C=C(/OC)OC(C)(C)C
product: C=C(C)C.CCC(=O)OC
barrier: 34.8 ± 0.4 kcal/mol
reaction energy: -10.8 ± 0.4 kcal/mol

reactant: C/C=C(/OC)OC(C)(C)C
product: C/C=C(\O)OC.C=C(C)C
barrier: 58.1 ± 0.4 kcal/mol
reaction energy: 18.7 ± 0.4 kcal/mol

reactant: C/C=C(/OC)OC(C)(C)C
product: CC(C)C(=O)OC(C)(C)C
barrier: 67.8 ± 0.4 kcal/mol
reaction energy: -38.4 ± 0.4 kcal/mol

reactant: C/C=C(/OC)OC(C)(C)C
product: CC#COC.CC(C)(C)O
barrier: 112.9 ± 2.1 kcal/mol
reaction energy: 41.3 ± 0.4 kcal/mol